Lowest calculated barriers found (electronic energies, gas phase; products apart, ions in contact; closed-shell steps only)

O=NC1=NCNNC1=O

| product | barrier (kcal/mol) | reaction energy (kcal/mol) |
|---|---|---|
| C=[NH+]NC(=O)C#N.[N-]=O | 53.6 ± 2.1 | 37.4 ± 2.1 |
| O=NC1=C([O-])[NH2+]NC=N1 | 61.0 ± 0.7 | 25.4 ± 0.7 |
| N=NC/N=C(\C=O)N=O | 94.1 ± 0.7 | 34.6 ± 0.6 |
| C=NNC=O.N#CN=O | 100.6 ± 0.7 | 29.9 ± 0.6 |